Calculated reactions (gas phase, no zero-point energy; closed-shell steps only)

# COC1=CC(N)(N)C1(C)OC

| product | barrier (kJ/mol) |
|---|---|
| CO/C(C)=C(/C=C(N)N)OC | 130 ± 3 |
| C=C(OC)C(C)(OC)C(=N)N | 200 ± 3 |
| C=C(OC)/C(=C\C(N)N)OC | 389 ± 3 |
| CO[C@@H]1[C@H]2N[C@@]2(N)[C@@]1(C)OC | 405 ± 9 |

# C=NSC(=O)ON(C)CP

| product | barrier (kJ/mol) |
|---|---|
| C/N=C/P.C=NSC(=O)O | 146 ± 3 |
| C=NCP.C=NSC(=O)O | 153 ± 3 |
| C/N=C\P.C=NSC(=O)O | 160 ± 3 |
| C=NSC(=O)OCN(C)P | 169 ± 3 |
| C#N.CN(CP)OC(O)=S | 196 ± 3 |

# CC(C)(BO)C#CCO

| product | barrier (kJ/mol) |
|---|---|
| BO.CC(C)=C=C=CO | 300 ± 3 |
| CC(C)(BO)/C=C1\CO1 | 330 ± 3 |
| C#CC(C)(C)BO.C=O | 374 ± 3 |